Calculated relative energies of isomers, kcal/mol (electronic energies, gas phase; best shapes found)

| isomer | energy |
|---|---|
| NOCN=C=S | 0.0 |
| N#CC(S)ON | 6.8 ± 0.4 |
| NOC1NC1=S | 34.3 ± 0.4 |
| NOC1N=C1S | 35.1 ± 0.4 |
| NOC1(S)C=N1 | 41.5 ± 0.4 |
| [NH-]OC1[NH+]=C1S | 87.7 ± 2.0 |

| isomer | energy |
|---|---|
| CC/C(Cl)=C\SSC=O | 0.0 |
| CCC(Cl)(C=S)OC=S | 18.7 ± 0.6 |
| CCC(Cl)(C[S-])OC#[S+] | 63.9 ± 2.1 |

| isomer | energy |
|---|---|
| CC(C)OCN | 0.0 |
| NCCCCO | 0.9 ± 0.4 |
| CCCOCN | 2.6 ± 0.4 |

| isomer | energy |
|---|---|
| COC(=O)/C(N)=N\O | 0.0 |
| COC(=O)C(=N)NO | 3.0 ± 0.6 |
| COC(=O)C(N)N=O | 17.5 ± 0.6 |
| COC1(O)ON=C1N | 25.2 ± 0.6 |

| isomer | energy |
|---|---|
| CSN1CC=N/C1=N/O | 0.0 |
| CSN1CCN=C1N=O | 16.8 ± 0.6 |
| C/C=N\C1=N[S+](C)O[N-]1 | 18.5 ± 0.6 |
| C=CN/C(N=O)=N/SC | 18.7 ± 2.1 |
| C/C=N\C(N=O)=N\SC | 23.1 ± 2.1 |
| CSN1CC=[NH+]/C1=N/[O-] | 35.0 ± 0.7 |

| isomer | energy |
|---|---|
| C[C@]1(CO)CO[C@@](C)(Br)N1 | 0.0 |
| C/C(Br)=N/C(C)(CO)CO | 11.7 ± 0.7 |
| C=C(Br)NC(C)(CO)CO | 21.1 ± 0.7 |

| isomer | energy |
|---|---|
| O=C1CCOC(=S)N1 | 0.0 |
| C=CC(=O)NC(=O)S | 10.8 ± 0.6 |
| O=C1CCOC(S)=N1 | 14.1 ± 0.6 |
| O=C(CCO)N=C=S | 14.6 ± 0.6 |
| CCOC(=S)N=C=O | 15.0 ± 0.6 |
| OC1=NC(=S)OCC1 | 16.6 ± 0.6 |
| OC1=CCOC(=S)N1 | 20.8 ± 0.6 |
| NC(=S)OCC=C=O | 26.8 ± 0.6 |
| N=C(S)OCC=C=O | 37.6 ± 0.6 |

| isomer | energy |
|---|---|
| CC1=C2CNC[C@@H]2CO[C@@H]1Cl | 0.0 |
| C=C1[C@H](C)[C@@H](Cl)OC[C@H]1C=N | 8.6 ± 0.8 |
| C[C@@H]1[C@@H](Cl)OC[C@H]2C=N[C@]21C | 15.6 ± 0.8 |
| C#C[C@H](C)[C@@H](Cl)OC/C=C/N | 42.4 ± 0.8 |

| isomer | energy |
|---|---|
| C[C@@H]1CCCC[Si@@H]1N | 0.0 |
| CC[C@H]1CCC[Si@@H]1N | 4.6 ± 0.6 |
| C[C@H]1CC[C@@H](C)[Si@H]1N | 5.6 ± 0.6 |
| C=C[Si@H](N)[C@H](C)CC | 20.1 ± 0.6 |
| CC[C@@H](C)[Si@H]1N[C@@H]1C | 47.0 ± 0.6 |

| isomer | energy |
|---|---|
| NC1CCNS1 | 0.0 |
| C=NSC(C)N | 10.1 ± 0.4 |
| N=CCCNS | 12.3 ± 0.4 |